Isomers, calculated energies in kcal/mol (gas phase, electronic energies; best shapes found; machine-learned potential)

CC[C@]1(C)CO[C@@]1(C)Cl < C/C=C(/C)COC(C)Cl < C/C=C(/C)COCCCl
0.0, 1.1 ± 0.7, 8.4 ± 0.7

CC1(C=N)O[SiH2]1 < C/N=C/C1O[SiH2]1 < CN/C=C1/O[SiH2]1 < C/[NH+]=C/C([O-])=[SiH2]
0.0, 8.9 ± 0.4, 17.6 ± 0.4, 47.7 ± 2.0

CCC(=O)/C(C)=C(\N)CC < CCC(=N)C/C=C(\O)CC < CCC(=O)[C@H]1C[C@]1(N)CC < C/C=C(\O)[C@H]1C[C@]1(N)CC < CCC(=O)[C@H]1[CH-][C@]1([NH3+])CC
0.0, 11.4 ± 0.7, 15.2 ± 0.7, 25.1 ± 0.7, 76.9 ± 0.7

NC1=CCC(O)=C1/N=C(/F)Cl < NC1=C(/N=C(/F)Cl)C(O)C=C1 < NC1=CC(O)C=C1/N=C(/F)Cl < N=C1C=C[C@H](O)/C1=N/[C@H](F)Cl < NC1=CC=C(O)/C1=N\C(F)Cl < NC1=CC=CC1(O)/N=C(/F)Cl < NC1=CC=C(O)C1/N=C(/F)Cl < NC1=C[C@H]2O[C@H]2[C@@H]1/N=C(/F)Cl < NC(=C=NC(F)Cl)/C=C\C=O
0.0, 2.7 ± 0.8, 4.3 ± 0.8, 5.3 ± 0.8, 5.8 ± 0.8, 6.8 ± 0.8, 7.0 ± 0.8, 18.8 ± 0.8, 30.4 ± 0.8

C=C=NNC=C < C#C[N-]/[NH+]=C\C < C#CN1NC1C
0.0, 19.1 ± 0.4, 21.7 ± 0.4

N=CC(=C=O)C(=N)F < N=C=CC(F)N=C=O < N=C=C1C(=O)NC1F < N=C(F)C1=CNC1=O < N=CC1=C(F)NC1=O < N=C=C1C(O)=NC1F
0.0, 3.8 ± 0.6, 10.3 ± 0.6, 11.3 ± 0.6, 18.8 ± 0.6, 27.7 ± 0.6

CN[C@H]1NCC[C@@H]1C < C/N=C/C(C)CCN < C/N=C\C(C)CCN
0.0, 5.6 ± 0.6, 8.4 ± 0.6

CCCCC(=O)CC(C)O < C[C@H](O)C[C@H]1CC[C@@H](C)O1 < C[C@@H](O)C/C=C\C[C@H](C)O < CC[C@@H](C)O/C=C/[C@H](C)O
0.0, 3.0 ± 0.4, 16.7 ± 0.4, 22.4 ± 0.4

C[C@H](N)[C@@]1(CO)C=N1 < C[C@@H]1N[C@H]2N[C@]21CO < C[C@H](N)[C@@]12CO[C@@H]1N2 < [CH]/N=C(\CO)C(C)N
0.0, 2.7 ± 0.6, 4.8 ± 0.6, 11.6 ± 0.6

CCC1(OC)OCCCC1=O < CCC(=O)C(=O)CCCOC < C=CCC(=O)C(O)(CC)OC < CC/C(OC)=C(\O)CCC=O < C=CCOC(C=O)(CC)OC
0.0, 4.2 ± 0.5, 9.1 ± 0.5, 16.5 ± 0.4, 31.1 ± 0.5